Computed reactions, easiest found (gas phase, electronic energies; relative to separate molecules; products in contact; machine-learned potential, ±0.03 eV)

C=CBOC(C)(CF)C(=C)C

| product | barrier (eV) | reaction energy (eV) | kind |
|---|---|---|---|
| C=C1CCCBOC1(C)CF | 1.80 | -0.62 |  |
| C=CB(F)OC(C)(C)C(=C)C | 2.54 | -2.42 |  |
| C[C@@H]1CCC=BO[C@@]1(C)CF | 3.11 | 0.70 |  |
| C[C@@H]1CC=CBO[C@@]1(C)CF | 4.52 | -0.86 |  |

COC(=O)OCC1CC1.[CH2-][S+](C)C

| product | barrier (eV) | reaction energy (eV) | kind |
|---|---|---|---|
| COC(=O)[O-].C[S+](C)CCC1CC1 | 2.10 | -1.56 | substitution at carbon |

C/C(O)=C(\N)F.C=C=COCCl

| product | barrier (eV) | reaction energy (eV) | kind |
|---|---|---|---|
| C=C(O)C(N)(F)C/C=C\OCCl | 1.29 | -1.98 | addition |
| C=C[C@@H](OCCl)[C@](N)(F)C(=C)O | 1.44 | -1.85 | addition |
| C=CC(OCCl)O/C(C)=C(/N)F | 1.88 | -1.41 | addition |

C#CPC.ClCC1C=C1Br

| product | barrier (eV) | reaction energy (eV) | kind |
|---|---|---|---|
| CP=C=C[C@@H]1[C@@H](Br)[C@H]1CCl | 0.75 | -2.39 | addition |
| CP=C=C[C@@]1(Br)C[C@H]1CCl | 0.76 | -2.44 | addition |